Calculated reactions, lowest barriers found (gas phase, no zero-point energy; products apart; closed-shell steps only; from a machine-learned potential, ±0.6 kcal/mol)

CC[C@@H](C)[C@@](O)(P)ON

| product | barrier (kcal/mol) | reaction energy (kcal/mol) |
|---|---|---|
| CCC(C)C(=O)P.NO | 45.0 | 8.2 |
| CCCC.NOC(=O)P | 82.2 | -0.4 |